Calculated reactions, lowest barriers found (gas phase, electronic energies; relative to separate molecules; products apart, ions in contact)

product, reaction energy, barrier (kcal/mol)

Reactions of CC=C=NC(=O)F
C/C=C(\F)N=C=O	-14.8 ± 0.5	37.2 ± 0.5  ([1,3] shift of a group)
CC#CN=C=O.F	16.8 ± 0.5	53.4 ± 0.5  (loss of hydrogen fluoride)
O/C(F)=N\C1=CC1	35.2 ± 0.5	53.5 ± 0.6
CC(C#N)C(=O)F	-26.4 ± 0.5	58.0 ± 0.6  ([1,3] shift of a group)
C=CC1=NC1(O)F	25.1 ± 0.5	72.0 ± 0.5

---

Reactions of CC1=CC1SN.CCSCN=O
CCSC/[N+]([O-])=C(C)/C=C/SN	-63.2 ± 0.8	18.6 ± 0.8
CCS/C=N\O[C@H]1[C@H](C)[C@@H]1SN	-54.0 ± 0.8	31.8 ± 0.9  (addition)

---

Reactions of OB(O)C[OH2+]
O.OB1C[OH+]1	31.8 ± 0.3	52.5 ± 0.4  (loss of water)
OB(O)C=[OH+].[H][H]	32.4 ± 0.4	65.8 ± 0.4  (loss of hydrogen)
C[OH2+].O=BO	2.5 ± 0.4	83.7 ± 0.4

---

Reactions of CC1COC(Cl)(Cl)N1
CC1COC(Cl)=N1.Cl	5.4 ± 0.6	16.9 ± 0.6  (loss of hydrogen chloride)
CC(CCl)NC(=O)Cl	-24.3 ± 0.6	49.2 ± 0.6
CC(CO)N=C(Cl)Cl	8.1 ± 0.6	70.7 ± 0.6
CC(C)=[NH+]C([O-])(Cl)Cl	8.1 ± 0.6	75.2 ± 0.6
C=CCOC(N)(Cl)Cl	14.3 ± 0.6	79.5 ± 0.6
ClC1(Cl)NCCCO1	1.8 ± 0.6	103.0 ± 0.6